Isomers, calculated energies in kcal/mol (gas phase, no zero-point energy; best shapes found; machine-learned potential, ±0.7 kcal/mol)

C[C@@H]1C(=O)C[C@@H](O)[C@H]1CF  0.0
C[C@@H]1[C@H](O)CC(=O)[C@H]1CF  0.8
CC(=O)[C@@H](C)[C@@H](C=O)CF  9.2
CC1=C(O)C[C@@H](O)[C@H]1CF  11.0
C=C1O[C@@H](O)[C@@H](CF)[C@@H]1C  11.6
C=C(O)[C@@H](C)[C@@H](C=O)CF  21.4

C=NC(C)(Cl)C=C=N  0.0
C/C(C#CN)=N\CCl  10.3
C=NC(C)(Cl)C#CN  15.0
CN1C(=C=N)C1(C)Cl  29.2

O=C/C=C1/SC1=O  0.0
O=CC#CC(=O)S  10.7
O=CC#CC(O)=S  10.9
O=C=C=C=C(O)S  30.5

C[C@@H]1O[C@@]2(C)CS[C@]1(S)C2  0.0
C=C1CS[C@@](S)([C@H](C)O)C1  9.8
C=C(C)CSC(=S)C(C)O  16.1
C=C(CS)CC(=S)C(C)O  24.0